Isomers, calculated energies in kJ/mol (gas phase, electronic energies; best shapes found; machine-learned potential)

| isomer | energy |
|---|---|
| COC(C)(/C=N/N)C(C)=O | 0 |
| C=C(O)C(C)(/C=N/N)OC | 52 ± 3 |
| C=C1O[C@H](NN)[C@]1(C)OC | 99 ± 3 |

| isomer | energy |
|---|---|
| C=CP(C)NSC(=O)CO | 0 |
| CP1CCO/C(=C/O)SN1 | 24 ± 3 |
| CP1CCOC2(CO)SN12 | 49 ± 3 |
| C=CP(C)NS/C(O)=C\O | 68 ± 3 |
| CP1CCO/C(=C/[O-])[SH+]N1 | 170 ± 3 |
| CP1CC[OH+]/C(=[C-]/O)SN1 | 354 ± 3 |

| isomer | energy |
|---|---|
| N=C1CNC(=O)CC(=O)C1 | 0 |
| C=C1CC(C)(N=C=O)ON1 | 186 ± 3 |
| C=C1CC2(CC(=O)N2)ON1 | 226 ± 3 |
| O=C1C[C@]2(C[C@H]3CN3O2)N1 | 269 ± 3 |
| C/C(CC1=NC(=O)C1)=[NH+]/[O-] | 287 ± 3 |

| isomer | energy |
|---|---|
| C=C(C)C1(N)CCCC1=O | 0 |
| CC1(C)NC12CCCC2=O | 19 ± 3 |
| C=C1CO[C@H]2CCC[C@@]12N | 33 ± 3 |
| C=C(C)C(=N)C(=O)CCC | 46 ± 3 |
| C=CCC(N)(C=O)C(=C)C | 101 ± 3 |
| C=C(C)[C@]1(N)CC[C@@H]1C=O | 107 ± 3 |

| isomer | energy |
|---|---|
| C=CC(C)[O-] | 0 |
| [CH-]=CC(C)O | 71 ± 1 |
| [CH2-]/C=C(\C)O | 76 ± 8 |
| C=[C-]C(C)O | 82 ± 1 |
| C=CC([CH2-])O | 98 ± 1 |

| isomer | energy |
|---|---|
| CON(C)/C(=C\F)C(N)=O | 0 |
| CON(C)/C(=C\F)C(=N)O | 54 ± 3 |
| CO/[N+](C)=C(\CF)C(=N)[O-] | 120 ± 3 |

| isomer | energy |
|---|---|
| C[C@H](CC=O)[Si@@H](C)F | 0 |
| CC(C)(CC=O)[SiH2]F | 47 ± 2 |
| C[SiH2]C(C)(F)CC=O | 232 ± 2 |
| C[SiH2]C(C)(F)/C=C\O | 254 ± 2 |
| C[SiH2]C(C)(F)/C=C/O | 264 ± 2 |

| isomer | energy |
|---|---|
| CNC1=CC[C@H](OSS)[C@H]1C | 0 |
| CN[C@H]1C=C[C@@H](OSS)CC1 | 26 ± 3 |
| C=CC(CC/C=N/C)OSS | 80 ± 3 |
| CN/C=C/CC1OS(=S)C1C | 86 ± 3 |
| C=CC(C/C=C/NC)OSS | 94 ± 3 |
| C=CC(C/C=C/OSS)NC | 128 ± 3 |

| isomer | energy |
|---|---|
| CC(=O)OCCOC(F)(F)F | 0 |
| CC1(OC(F)(F)F)OCCO1 | 41 ± 3 |
| FC(F)(F)OCC1OCCO1 | 98 ± 3 |

| isomer | energy |
|---|---|
| C/N=C(S)/N=N/C#N | 0 |
| C=NS/C=N/NC#N | 6 ± 3 |
| CN1SC1/N=N/C#N | 87 ± 3 |